Computed reactions, easiest found (gas phase, electronic energies; products apart; closed-shell steps only; from a machine-learned potential, ±0.6 kcal/mol)

product, barrier, reaction energy (kcal/mol)

C/C=C(\F)C(O)C(=O)O
CC/C(F)=C/O.O=C=O	38.6	-7.5  (loss of carbon dioxide)
C/C=C(\F)C1OC1(O)O	53.4	+29.4
C/C=C(\F)C=O.O.[C-]#[O+]	59.0	+25.9
C[C@@H]1OC(=O)[C@@H](O)[C@H]1F	73.7	-5.4
CC=C=C(O)C(=O)O.F	73.7	+21.4  (loss of hydrogen fluoride)
C=C[C@@]1(F)[C@@H](O)C1(O)O	75.2	+43.5
C/C=C(\F)CO.O=C=O	77.4	-4.9  (loss of carbon dioxide)
C/C=C(\F)C(O)=C(O)O	77.5	+20.7  ([1,3] hydrogen shift)

* * *

OCC1(NO)CN1
NC/C(CO)=N\O	53.5	-22.1
NO.OCC1=NC1	56.2	+29.9
NC/C(CO)=N/O	57.4	-22.0
NC/C(=C/O)NO	70.7	-11.2